Calculated relative energies of isomers, kcal/mol (gas phase, electronic energies; best shapes found; from a machine-learned potential)

C/N=C(\F)C(=S)/C=N/C < CN=C=C(S)/C(F)=N/C < CN/C(F)=C(/S)C1=NC1 < C/N=C(\F)C([S-])=C=[NH+]C
0.0, 3.5 ± 0.6, 17.1 ± 0.6, 24.7 ± 0.6

C[C@H]1C[C@@H](N)C(=C=O)[C@@H]1C < CC(C)C(C)C(=O)C#CN < CC(C)C(C)C(O)=C=C=N
0.0, 23.7 ± 0.7, 30.3 ± 0.7

CC1=CCC2(CCCC2)O1 < CC(=O)CCC1=CCCC1 < CC(=O)/C=C\C1CCCC1 < CC(=O)C1CC12CCCC2 < C/C(O)=C/CC1=CCCC1 < C=C=CCC1(O)CCCC1
0.0, 0.9 ± 0.4, 4.3 ± 0.4, 7.2 ± 0.4, 9.4 ± 0.4, 28.5 ± 0.4

CCNN(C=O)CC < CCN1NCCC1O < CCNNCCC=O
0.0, 7.2 ± 0.6, 17.8 ± 0.6

CC1=CNCB1 < BCNC#CC < BCN1C=C1C
0.0, 58.0 ± 0.4, 91.7 ± 0.4

O=C=C=C(N=O)C([SiH3])S < O=NC1=C=C(O)SC1[SiH3] < O=N[C@]1(C#CO)S[C@H]1[SiH3] < O=NC(=C=CO)SC=[SiH2]
0.0, 9.1 ± 2.1, 15.2 ± 2.1, 27.3 ± 2.1